Calculated reactions, lowest barriers found (gas phase, electronic energies; products apart; ±0.013 eV)

reaction, barrier, reaction energy (eV)
CCC1COC1=O >> C=CCC.O=C=O  1.90  -0.53
CCC1COC1=O >> C=O.CCC=C=O  2.56  1.61
CCC1COC1=O >> C=C.OC1=CCO1  3.44  2.62
CCC1COC1=O >> CCC(=C=O)CO  3.56  0.75